Calculated relative energies of isomers, kcal/mol (electronic energies, gas phase; best shapes found; machine-learned potential)

isomer,energy
Cc1ccc(C#[N+][O-])cc1,0.0
[C-]#[N+]Oc1ccc(C)cc1,27.6 ± 0.8
[O-][N+]#CC1=C[C@H]2C[C@H]2C=C1,37.5 ± 0.7
CC1=CC2ON=C=C2C=C1,72.5 ± 2.1

isomer,energy
FC(Br)=C=C1NN1,0.0
FC#CC1(Br)NN1,5.2 ± 0.5
F/C=C1/N2NC12Br,9.9 ± 0.5
F[C]C(Br)=C1NN1,27.2 ± 0.5

isomer,energy
CC[C@H]1[C@H](C)[C@@H]2C=C[C@H]1C2,0.0
C=C[C@H]1C=C[C@@H](C)[C@@H]1CC,7.6 ± 0.4
CC[C@H]1[C@H](C)[C@@H]2C[C@H]3[C@@H]2[C@H]31,19.9 ± 0.4

isomer,energy
CC(C)C1(C)PCC1=O,0.0
C=PC(C)(C=O)C(C)C,12.5 ± 0.6
CC(C)[C@]1(C)P2C[C@@]21O,20.2 ± 0.7

isomer,energy
C[C@]1(O)CC[C@H](Cl)O1,0.0
C[C@]1(O)C[C@H](Cl)CO1,4.8 ± 0.6
CC(=O)CC(Cl)CO,7.4 ± 0.6
C/C(O)=C/C(Cl)CO,17.5 ± 0.6
C=C(O)CC(Cl)CO,19.3 ± 0.6

isomer,energy
CCC(/C=N/C1[BH2-][SH+]1)=N\O,0.0
CCC(/C=N/C1[BH2-][SH+]1)=[NH+]/[O-],10.7 ± 0.7
CCC(=C=NC1[BH2-][SH+]1)NO,29.1 ± 0.7
CCC(=C=[NH+]C1[BH2-]S1)NO,32.1 ± 0.7
CCC(=C=[NH+]C1[BH2-][SH+]1)N[O-],41.9 ± 0.8

isomer,energy
C=NOC1NCC1=C,0.0
O=NCCC1=CNC1,10.8 ± 0.6
C=NO[C@H]1N2C[C@]12C,13.4 ± 0.6
CN1CC2=CNC2O1,14.0 ± 0.6

isomer,energy
CCNC1CC(O)=NS1,0.0
CCNC(C)SN=C=O,1.1 ± 0.6
CC/[NH+]=C/CS/N=C/[O-],30.8 ± 0.7

isomer,energy
O=C=C1C=C(Br)C1Cl,0.0
O=C=C(Br)C=C=CCl,6.9 ± 0.6
O=C(Br)C1=CC/1=C\Cl,17.8 ± 0.6
O=C(Br)[C@]12C=C1[C@H]2Cl,36.8 ± 0.6

isomer,energy
C=C(NC)C(F)CF,0.0
C=NCCC(F)CF,2.6 ± 0.6
CN1C[C@H]1[C@@H](F)CF,16.4 ± 0.6
C=[N+](C)[CH-]C(F)CF,35.0 ± 0.6
C[NH+]1C[C-]1C(F)CF,57.8 ± 0.6